Calculated reactions (gas phase, no zero-point energy; closed-shell steps only)

Reactant: C[C@H](O)[C@](C)([SiH3])CCS
Product: C/C=C(/C)CCS.O[SiH3]
Barrier: 38 ± 1 kcal/mol

Reactant: C[C@H](O)[C@](C)([SiH3])CCS
Product: C[C@H](O)[C@@]1(C)CCS[SiH2]1.[H][H]
Barrier: 50 ± 1 kcal/mol

Reactant: C[C@H](O)[C@](C)([SiH3])CCS
Product: C=C[C@@](C)([SiH3])[C@H](C)O.S
Barrier: 74 ± 1 kcal/mol

Reactant: C[C@H](O)[C@](C)([SiH3])CCS
Product: C[C@@H](CCS)[C@H](C)O[SiH3]
Barrier: 76 ± 1 kcal/mol

Reactant: C[C@H](O)[C@](C)([SiH3])CCS
Product: CC[C@@](C)([SiH2]S)[C@H](C)O
Barrier: 83 ± 1 kcal/mol

Reactant: C[C@H](O)[C@](C)([SiH3])CCS
Product: C=S.CC(O)C(C)(C)[SiH3]
Barrier: 84 ± 2 kcal/mol

Reactant: C[C@H](O)[C@](C)([SiH3])CCS
Product: CC([SiH3])CCS.CC=O
Barrier: 85 ± 1 kcal/mol

Reactant: C[C@H](O)[C@](C)([SiH3])CCS
Product: C.CC([SiH3])(C=O)CCS
Barrier: 88 ± 1 kcal/mol

Reactant: C[C@H]1C=NO[C@H]1CN=O
Product: CC(/C=N\O)/C=C/N=O
Barrier: 55 ± 1 kcal/mol

Reactant: C[C@H]1C=NO[C@H]1CN=O
Product: C[C@H]1C=NO[C@H]1/C=N/O
Barrier: 60 ± 1 kcal/mol

Reactant: C[C@H]1C=NO[C@H]1CN=O
Product: C[C@H]1C=NO[C@H]1/C=N\O
Barrier: 63 ± 1 kcal/mol

Reactant: C[C@H]1C=NO[C@H]1CN=O
Product: C[C@H]1[C]NO[C@H]1CN=O
Barrier: 72 ± 1 kcal/mol

Reactant: C[C@H]1C=NO[C@H]1CN=O
Product: C/C(=C/N=O)CCN=O
Barrier: 78 ± 1 kcal/mol

Reactant: COC(C)(C=O)SCP
Product: CO/C(C)=C/O.PC=S
Barrier: 42 ± 1 kcal/mol

Reactant: COC(C)(C=O)SCP
Product: CO/C(C)=C\O.PC=S
Barrier: 44 ± 1 kcal/mol

Reactant: COC(C)(C=O)SCP
Product: C/C(=C\O)SCP.C=O
Barrier: 59 ± 1 kcal/mol

Reactant: COC(C)(C=O)SCP
Product: C=C(C=O)SCP.CO
Barrier: 73 ± 1 kcal/mol

Reactant: C[C@H]1C[C@@H]2N=C2OC(=S)O1
Product: C[C@H]1C[C@H](C#N)SC(=O)O1
Barrier: 31 ± 1 kcal/mol

Reactant: C[C@H]1C[C@@H]2N=C2OC(=S)O1
Product: C=CCC1N=C1OC(=O)S
Barrier: 34 ± 1 kcal/mol

Reactant: C[C@H]1C[C@@H]2N=C2OC(=S)O1
Product: C=CCC1N=C1OC(O)=S
Barrier: 48 ± 1 kcal/mol

Reactant: C=CNSC(=C)C=C=N
Product: N=C=CC(=S)CCC=N
Barrier: 27 ± 1 kcal/mol

Reactant: C=CNSC(=C)C=C=N
Product: C=C1SN[C@H]2CC(=N)[C@@H]12
Barrier: 30 ± 1 kcal/mol

Reactant: C=CNSC(=C)C=C=N
Product: C=CNS/C(C)=C/C#N
Barrier: 37 ± 1 kcal/mol

Reactant: C=CNSC(=C)C=C=N
Product: C=C[N-]/[S+]=C(\C)C=C=N
Barrier: 44 ± 1 kcal/mol

Reactant: C=CNSC(=C)C=C=N
Product: C=C1SN=CCC1C=N
Barrier: 52 ± 1 kcal/mol

Reactant: C=CNSC(=C)C=C=N
Product: C=C(C=C=N)S/N=C/C
Barrier: 62 ± 1 kcal/mol

Reactant: C=NC(=N)C=C=O
Product: C=NC1=CC(=O)N1
Barrier: 33 ± 1 kcal/mol

Reactant: C=NC(=N)C=C=O
Product: O=C=CC1=NCN1
Barrier: 46 ± 1 kcal/mol

Reactant: C=NC(=N)C=C=O
Product: C=N.N#CC=C=O
Barrier: 61 ± 1 kcal/mol

Reactant: C[C@H]1C[C@@H](O)N(C)[C@H]1C
Product: CN[C@@H](C)[C@@H](C)CC=O
Barrier: 36 ± 1 kcal/mol

Reactant: C[C@H]1C[C@@H](O)N(C)[C@H]1C
Product: C[C@H]1C=CN(C)[C@H]1C.O
Barrier: 50 ± 1 kcal/mol

Reactant: C[C@H]1C[C@@H](O)N(C)[C@H]1C
Product: C=C[C@@H](C)C[C@@H](O)NC
Barrier: 69 ± 1 kcal/mol

Reactant: C[C@H]1C[C@@H](O)N(C)[C@H]1C
Product: C=CCC(O)[NH+](C)[CH-]C
Barrier: 88 ± 1 kcal/mol

Reactant: O=C(O)C1C2=NP21
Product: [C-]#[N+]/P=C/C(=O)O
Barrier: 3 ± 2 kcal/mol

Reactant: O=C(O)C1C2=NP21
Product: C1=C2NP12.O=C=O
Barrier: 35 ± 2 kcal/mol